Computed activation energies (electronic energies, gas phase; relative to separate molecules; from a machine-learned potential)

Reactions of C=C/C=C/Oc1ccccc1.P

| product | barrier (kcal/mol) |
|---|---|
| C/C=C\C(P)Oc1ccccc1 | 32.3 ± 0.8 |
| C=CCC(P)Oc1ccccc1 | 48.1 ± 0.8 |
| C=C/C=C/OC1=CC=CCC1P | 61.6 ± 2.2 |

Reactions of C=C(C)C1CCC1.C=COC

| product | barrier (kcal/mol) |
|---|---|
| C=C(CC(C)OC)C1CCC1 | 39.2 ± 0.4 |
| CCC(C)(CC=O)C1CCC1 | 74.9 ± 2.1 |
| C=COCC(C)(C)C1CCC1 | 92.0 ± 0.4 |

Reactions of C=C/C=C/C(=C)C.C=P

| product | barrier (kcal/mol) |
|---|---|
| C=C(C)C1C=CCPC1 | 9.6 ± 0.6 |
| C=CC1C=C(C)CCP1 | 11.8 ± 0.6 |
| C=C/C=C/C(=C)CPC | 18.1 ± 0.6 |
| C=CC=C=C(C)CPC | 24.3 ± 0.6 |
| C=PC(C)/C=C/C(=C)C | 35.3 ± 0.6 |